Addition, calculated reaction energy (gas phase, electronic energies; relative to separate molecules; ±0.8 kcal/mol)

reaction energy in kcal/mol
CC/C=C\CO.OC1CBCO1>>CC[C@H](CCO)B1CO[C@H](O)C1  -28.3
C/N=C1\CC1=S.C[C@H]1C(=S)[C@H]1Cl>>C=N[C@@]1([C@]2(S)[C@@H](Cl)[C@H]2C)CC1=S  -44.3
C=NC1C=C1.CC(C)=C(N)S>>CC(C)(CNC1C=C1)C(=N)S  -22.8
C#CB(N)CC.CC(N)C1=NN1>>CCB(N)/C=C/N1N=C1C(C)N  -27.9
C/C=C/C(=N)S.CC(=N)[SiH3]>>CC/C=C(/S)N[SiH2]C(C)=N  -38.7
C=C(F)C(N)O.N=CCOCS>>C[C@](F)(SCOCC=N)[C@@H](N)O  -23.7